Lowest calculated barriers found (gas phase, electronic energies; relative to separate molecules; ±0.8 kcal/mol)

reactant: C=C(O)NNC.CCC(=N)SN
product: CCC(N)(C/C(O)=N/NC)SN
reaction energy: -30 kcal/mol
barrier: 21 kcal/mol

reactant: C=C(O)NNC.CCC(=N)SN
product: CCC(NC/C(O)=N/NC)SN
reaction energy: -21 kcal/mol
barrier: 41 kcal/mol